Computed reactant, transition state and product (electronic energies, gas phase; ±3 kJ/mol)

C#CCCNCC(C)N → C=C=C.C=NCC(C)N

23
reactant, positions in Å
C 1.46 1.11 2.95
C 0.52 0.39 2.75
C -0.64 -0.45 2.45
C -1.47 0.14 1.29
N -0.74 0.40 0.06
C -0.12 -0.79 -0.52
C 0.35 -0.52 -1.95
C 1.40 0.58 -1.99
N -0.74 -0.16 -2.86
H 2.30 1.74 3.15
H -1.27 -0.54 3.33
H -0.30 -1.45 2.19
H -1.91 1.08 1.62
H -2.29 -0.54 1.07
H -0.02 1.09 0.25
H -0.87 -1.58 -0.54
H 0.73 -1.16 0.07
H 0.79 -1.44 -2.32
H 0.96 1.54 -1.71
H 1.80 0.68 -2.99
H 2.22 0.36 -1.30
H -1.38 -0.94 -2.96
H -1.28 0.58 -2.42

23
transition state, 205 kJ/mol above the reactant
C 0.97 0.92 1.93
C 0.25 0.21 2.70
C -0.85 -0.56 2.92
C -1.68 -0.05 0.94
N -0.73 0.31 0.09
C -0.07 -0.81 -0.59
C 0.55 -0.34 -1.91
C 1.64 0.70 -1.66
N -0.42 0.21 -2.85
H 1.91 1.44 1.96
H -1.66 -0.18 3.52
H -0.73 -1.63 2.91
H -2.28 0.75 1.38
H -2.13 -1.03 0.88
H 0.18 0.87 0.82
H -0.81 -1.59 -0.80
H 0.69 -1.24 0.06
H 1.00 -1.21 -2.38
H 1.21 1.60 -1.23
H 2.11 0.97 -2.60
H 2.40 0.31 -0.98
H -1.12 -0.49 -3.08
H -0.92 0.97 -2.39

23
product, 71 kJ/mol relative to the reactant
C 1.18 0.92 2.45
C 0.58 -0.14 2.93
C -0.03 -1.20 3.39
C -2.08 0.53 0.31
N -0.89 0.62 -0.11
C -0.27 -0.60 -0.59
C 0.33 -0.39 -1.98
C 1.42 0.66 -1.97
N -0.67 -0.03 -2.99
H 2.08 1.31 2.91
H -0.80 -1.11 4.14
H 0.22 -2.19 3.03
H -2.59 1.42 0.68
H -2.64 -0.41 0.33
H 0.77 1.42 1.58
H -0.98 -1.43 -0.61
H 0.53 -0.85 0.11
H 0.76 -1.35 -2.29
H 1.01 1.63 -1.69
H 1.87 0.74 -2.96
H 2.20 0.40 -1.25
H -1.41 -0.72 -3.03
H -1.10 0.85 -2.74

Changing bonds at start, saddle and product (Å; atoms numbered as listed): C3–C4 1.54, 2.20, 4.08; N5–H15 1.01, 1.29, 2.51; C1–H15 3.08, 1.37, 1.08


C/C=N/C1=C(CS)C1 → C[C@H]1N=C2C[C@H]2CS1

17
reactant, positions in Å
C 2.95 -0.29 -1.14
C 1.68 0.07 -0.46
N 0.64 0.40 -1.12
C -0.51 0.67 -0.42
C -1.49 0.30 0.35
C -2.18 -0.71 1.17
S -1.18 -2.19 1.50
C -1.67 1.62 -0.37
H 2.82 -0.25 -2.22
H 3.26 -1.30 -0.84
H 3.75 0.39 -0.84
H 1.67 0.06 0.64
H -2.52 -0.28 2.11
H -3.07 -1.07 0.65
H -0.22 -1.56 2.18
H -2.36 1.67 -1.21
H -1.56 2.55 0.17

17
transition state, 204 kJ/mol above the reactant
C 1.58 -1.38 -1.12
C 1.34 -0.43 0.04
N 0.97 0.87 -0.42
C -0.08 1.35 0.16
C -1.16 0.91 0.95
C -1.49 -0.51 0.56
S 0.07 -1.24 1.22
C -1.27 2.18 0.05
H 0.68 -1.49 -1.72
H 1.89 -2.37 -0.76
H 2.36 -0.97 -1.75
H 2.21 -0.39 0.69
H -2.29 -1.00 1.09
H -1.56 -0.71 -0.52
H -0.12 -0.03 2.01
H -1.77 2.15 -0.92
H -1.36 3.11 0.59

17
product, -91 kJ/mol relative to the reactant
C 1.65 -1.45 -1.21
C 1.34 -0.62 0.02
N 0.98 0.72 -0.43
C 0.04 1.29 0.19
C -1.08 0.89 1.02
C -1.41 -0.54 0.69
S 0.10 -1.50 1.08
C -1.15 2.10 0.03
H 0.76 -1.55 -1.83
H 1.99 -2.44 -0.93
H 2.43 -0.95 -1.80
H 2.22 -0.54 0.66
H -2.20 -0.97 1.30
H -1.66 -0.65 -0.36
H -1.10 1.17 2.07
H -1.69 2.02 -0.90
H -1.23 3.06 0.53

Bond lengths, start to saddle to product (Å; atoms in order): S7–H15 1.34, 1.46, 3.09; C2–S7 4.14, 1.92, 1.86; C5–H15 2.90, 1.75, 1.08


CCC(/N=N/F)=C(C)C → C.C=C(C)C(=C)/N=N/F (loss of methane)

20
reactant, positions in Å
C -0.61 -2.27 0.54
C -1.15 -1.01 -0.12
C -0.37 0.22 0.26
N -0.61 0.83 1.52
N -1.46 0.29 2.19
F -1.58 1.02 3.42
C 0.57 0.80 -0.50
C 1.33 2.03 -0.09
C 0.92 0.24 -1.85
H 0.43 -2.44 0.26
H -1.19 -3.14 0.24
H -0.65 -2.19 1.63
H -1.12 -1.12 -1.20
H -2.19 -0.87 0.15
H 1.02 2.41 0.87
H 2.40 1.79 -0.05
H 1.21 2.80 -0.85
H 1.82 0.70 -2.23
H 1.07 -0.84 -1.82
H 0.12 0.43 -2.57

20
transition state, 357 kJ/mol above the reactant
C 0.33 -2.39 -0.25
C -1.42 -0.68 0.06
C -0.74 0.49 0.35
N -0.90 1.16 1.61
N -1.95 0.93 2.16
F -1.94 1.63 3.41
C 0.34 0.92 -0.43
C 1.29 1.99 0.01
C 0.67 0.06 -1.52
H 1.41 -2.51 -0.18
H -0.09 -2.96 -1.08
H -0.14 -2.63 0.69
H -1.55 -1.01 -0.96
H -2.09 -1.11 0.79
H 1.14 2.27 1.04
H 2.32 1.64 -0.12
H 1.17 2.87 -0.62
H 1.61 0.27 -2.03
H 0.64 -1.06 -0.92
H -0.13 -0.19 -2.22

20
product, 99 kJ/mol relative to the reactant
C 1.15 -2.96 -0.07
C -1.65 -0.52 0.20
C -0.99 0.64 0.27
N -1.36 1.63 1.25
N -2.53 1.90 1.21
F -2.79 2.83 2.25
C 0.23 0.98 -0.49
C 1.33 1.69 0.24
C 0.31 0.66 -1.79
H 2.12 -3.44 0.00
H 0.58 -3.42 -0.87
H 0.62 -3.07 0.87
H -1.30 -1.30 -0.45
H -2.52 -0.70 0.81
H 1.63 1.13 1.13
H 2.19 1.82 -0.41
H 1.00 2.67 0.58
H 1.21 0.87 -2.35
H 1.28 -1.90 -0.28
H -0.52 0.19 -2.30

Changing bonds at start, saddle and product (Å; atoms numbered as listed): C1–C2 1.53, 2.47, 3.73; C9–H19 1.09, 1.28, 3.12; C1–H19 3.23, 1.52, 1.09